Isomers, calculated energies in eV (gas phase, no zero-point energy; best shapes found; machine-learned potential, ±0.03 eV)

isomer,energy
CCC(=O)C(C)(CC)OCBr,0.00
C=C(OC)C(Br)(CC)OCC,0.76
C=C(OC)C(C)(CC)OCBr,0.95

isomer,energy
CCC(=S)OCN(C)O,0.00
CCC(=S)ON(C)CO,0.05
CCC1(S)OCN(C)O1,0.07

isomer,energy
CCS(=O)OC(=O)OCC(=O)O,0.00
CS(=O)COC(=O)OCC(=O)O,0.40
CS(=O)COC1(O)OCC(=O)O1,0.88
CS(=O)COC(=O)OC=C(O)O,1.54
C[S+](O)[CH-]OC(=O)OCC(=O)O,1.59
[CH2-][S+](O)COC(=O)OCC(=O)O,1.67
[CH2-][S+]1COC(O)(OCC(=O)O)O1,1.67

isomer,energy
C#CCCOC(=O)OCC(F)(F)F,0.00
OC1(OCC(F)(F)F)C=C=CCO1,1.61
FC(F)(F)COC1OC=C=CCO1,1.80

isomer,energy
CC1=C([SiH3])COC(=O)OC1,0.00
CC#CCO[SiH2]COC=O,0.12
CC#CCOC1OC[SiH2]O1,0.37
CC#CCOC(=O)OC[SiH3],1.01
C=C=C(C)OC(=O)OC[SiH3],1.11
CC1=C=COC(OC[SiH3])O1,3.02
CC1=C=COC1(O)OC[SiH3],3.33

isomer,energy
CN(N)C1SP1O,0.00
CN(N)C(=S)PO,0.34
CN(N)/C(S)=P\O,1.04
C[NH+](N)/C([S-])=P/O,1.20
C[N+](=N)C([S-])PO,1.60

isomer,energy
CCC1CC(=S)/C(=N\C)O1,0.00
CCSC(=C=NC)CC=O,0.83
CCSC(=C=NC)/C=C\O,0.91
CCSC1=[C-][NH+](C)C(=O)C1,2.11

isomer,energy
C=C(CO)/C(O)=N/CF,0.00
C=C(CO)C(O)/N=C/F,0.45
C=C1CON(CF)C1O,1.79
C=C(C=O)CONCF,2.05
C[C@@]12CON(CF)[C@@H]1O2,2.19

isomer,energy
C=C(CSC)NSC=O,0.00
C=C1NS[C@@H](O)[C@H]1SC,0.05
C=C([NH2+][S-])C(C=O)SC,0.94

isomer,energy
O=C1CCCSCC1CO,0.00
O=C1CCCOCC1CS,0.40
C=CCC(=O)C(CO)CS,0.85
OC[C@@H](CS)[C@@H]1C=CCO1,1.05